Partners for COCOC(=O)OC: lowest computed barriers found (gas phase, electronic energies; reactants and products apart; closed-shell steps only; from a machine-learned potential)

- acetic acid → COCOC(O)(OC)OC(C)=O (barrier 17 ± 1 kcal/mol, reaction energy 9 ± 1 kcal/mol)
- formic acid → COCOC(O)(OC)OC=O (barrier 19 ± 1 kcal/mol, reaction energy 9 ± 1 kcal/mol)
- ozone → COC(=O)OC(OC)OOO (barrier 22 ± 2 kcal/mol, reaction energy -51 ± 1 kcal/mol)
- hydrazine → COC(=O)NN.COCO (barrier 36 ± 1 kcal/mol, reaction energy -8 ± 1 kcal/mol)
- vinyl alcohol → C=COC(O)(OC)OCOC (barrier 38 ± 1 kcal/mol, reaction energy 5 ± 1 kcal/mol)
- boron trifluoride → COC(=O)F.COCOB(F)F (barrier 38 ± 1 kcal/mol, reaction energy 10 ± 1 kcal/mol)
- ammonia → COC(N)=O.COCO (barrier 39 ± 1 kcal/mol, reaction energy -3 ± 1 kcal/mol)
- formonitrile oxide → CO/C=N\OC(=O)OCOC (barrier 39 ± 1 kcal/mol, reaction energy -19 ± 1 kcal/mol)
- 1-methoxybutadiene → COCO[C@]1(OC)CC=C[C@H](OC)O1 (barrier 40 ± 1 kcal/mol, reaction energy -5 ± 1 kcal/mol)
- silane → COCOC(OC)O[SiH3] (barrier 42 ± 1 kcal/mol, reaction energy -18 ± 1 kcal/mol)
- N,N-dimethylvinylamine → COCCC(OC(=O)OC)N(C)C (barrier 52 ± 1 kcal/mol, reaction energy -22 ± 1 kcal/mol)
- pyrrole → COC(=O)n1cccc1.COCO (barrier 60 ± 1 kcal/mol, reaction energy 0 ± 1 kcal/mol)
- cyclopentadiene → COCOC(=O)[C@H]1C=CC[C@H]1OC (barrier 62 ± 1 kcal/mol, reaction energy -7 ± 1 kcal/mol)
- methyl vinyl ether → COCOC(CC=O)(OC)OC (barrier 88 ± 1 kcal/mol, reaction energy 3 ± 1 kcal/mol)
- trimethylamine → CO.COCOC(=O)CN(C)C (barrier 89 ± 1 kcal/mol, reaction energy 8 ± 1 kcal/mol)